Calculated relative energies of isomers, kcal/mol (gas phase, electronic energies; best shapes found; machine-learned potential)

| isomer | energy |
|---|---|
| C=NCC[SiH](N)N | 0.0 |
| C=NCCN[SiH2]N | 16.3 ± 0.5 |
| CN1CC[SiH]1NN | 37.0 ± 0.5 |
| C1C[SiH2]NNCN1 | 47.7 ± 0.5 |
| NN1CNCC[SiH2]1 | 48.6 ± 0.5 |
| C=NCC[SiH2]NN | 60.0 ± 0.5 |

---

| isomer | energy |
|---|---|
| CC1CNC(=N)/C1=C(/N)C=O | 0.0 |
| CC(CN)/C(C#N)=C(/N)C=O | 5.7 ± 0.8 |
| C/C(CN)=C(/C=N)C(=N)C=O | 31.0 ± 0.8 |
| CC(CN)C(=C=N)C(=N)C=O | 34.3 ± 0.8 |

---

| isomer | energy |
|---|---|
| O=NO[SiH2]Cl | 0.0 |
| O=[N+]([O-])[SiH2]Cl | 20.4 ± 0.4 |
| [O-]/[N+](O)=[SiH]\Cl | 50.0 ± 0.4 |

---

| isomer | energy |
|---|---|
| CNC(=O)C#CNN | 0.0 |
| C/N=C(/O)C#CNN | 12.2 ± 0.6 |
| CNC(O)=C=C=NN | 13.2 ± 0.6 |
| CNC(O)=C=C1NN1 | 34.2 ± 0.6 |
| C/N=C(\[O-])C=C=[NH+]N | 38.6 ± 0.6 |